Loss of isocyanic acid: 12 computed examples (electronic energies, gas phase; products apart; closed-shell steps only; ±0.03 eV)

(reaction energy; eV)
- N=C(O)C1=CCPC1 → C1=CCPC1.N=C=O: 0.37
- C/C(=C/O)N(C)OC=N → C/N=C(\C)CO.N=C=O: -1.91
- NC(=O)C1C=C1Oc1ccccc1 → C1=C(Oc2ccccc2)C1.N=C=O: 0.91
- NC(=O)CSCc1cccs1 → CSCc1cccs1.N=C=O: 0.78
- CC[C@@](C)(OC#N)[C@H](C)P → C=C(CC)C(C)P.N=C=O: -0.15
- NC(=O)CSCCl → CSCCl.N=C=O: 0.67
- NC(=O)CSCc1ccncc1 → CSCc1ccncc1.N=C=O: 0.77
- NC(=O)C1C=C1c1cccs1 → C1=C(c2cccs2)C1.N=C=O: 0.89
- NC(=O)CSCc1ccc(N)cc1 → CSCc1ccc(N)cc1.N=C=O: 0.79
- CN(C)C1C=C1C(N)=O → CN(C)C1C=C1.N=C=O: 0.80
- Cc1ccc(CSCC(N)=O)cc1 → CSCc1ccc(C)cc1.N=C=O: 0.78
- CC(C)CSCC(N)=O → CSCC(C)C.N=C=O: 0.77